Easiest reactions found, calculated (gas phase, no zero-point energy; reactants and products apart; closed-shell steps only)

reaction, barrier, reaction energy (eV)
C/C=C(\CC)C(N)N=O>>C/C=C(/C=N)CC.N=O  1.75 ± 0.09  0.88 ± 0.09
C/C=C(\CC)C(N)N=O>>C/C=C(CC)/C(N)=N\O  2.72 ± 0.03  -0.92 ± 0.03
C=C1C(=O)N(C)/C1=C\C>>C=C=C=CC.CN=C=O  3.12 ± 0.03  1.53 ± 0.03
C=C1C(=O)N(C)/C1=C\C>>CC1CC2=C1N(C)C2=O  3.75 ± 0.03  2.40 ± 0.03
C=C1C(=O)N(C)/C1=C\C>>C#CC(=O)N(C)/C=C\C  4.90 ± 0.03  0.91 ± 0.03
N=C(CO)N=O.[O-]c1nnc[nH+]n1>>N=C(CO)N=O.Oc1nncnn1  0.44 ± 0.10  -0.65 ± 0.10
C/C(Br)=C1/NP1.FOC1CC1=S>>C[C@@](Br)(C1=NP1)[C@@]1(S)C[C@H]1OF  0.46 ± 0.04  -1.72 ± 0.04
C=C(Cl)C/C(CC)=C(\N)CC>>CCC(=N)/C(=C\C(C)Cl)CC  2.91 ± 0.03  -0.18 ± 0.03
COC[C@@H]1[C@H]2C[C@@]12[SiH3]>>C=C([SiH3])/C=C/COC  1.92 ± 0.02  -0.91 ± 0.02
COC[C@@H]1[C@H]2C[C@@]12[SiH3]>>C=C/C([SiH3])=C/COC  1.96 ± 0.02  -0.84 ± 0.02
COC[C@@H]1[C@H]2C[C@@]12[SiH3]>>CO[SiH2][C@@]12C[C@@H]1[C@H]2C  3.43 ± 0.03  -1.74 ± 0.02
COC[C@@H]1[C@H]2C[C@@]12[SiH3]>>CO/C=C/[C@H]1C[C@H]1[SiH3]  3.91 ± 0.02  -0.60 ± 0.02